Loss of formaldehyde, calculated (electronic energies, gas phase; products apart; closed-shell steps only; from a machine-learned potential)

(barrier, reaction energy; kcal/mol)
O=C(O)CCC(CO)CF | C=O.O=C(O)CCCCF | 95.0 ± 0.8 | 17.7 ± 0.7
COC(=O)C(CO)CC(C)=O | C=O.COC(=O)CCC(C)=O | 94.1 ± 0.5 | 18.9 ± 0.4
CC(C)(C)CCCO | C=O.CCC(C)(C)C | 92.3 ± 0.3 | 18.0 ± 0.3
COC(N)C#CCF | C=O.NC=C=CCF | 44.3 ± 0.6 | 10.1 ± 0.6
C#CC(CO)CBr | C=C=CCBr.C=O | 47.4 ± 0.5 | 19.6 ± 0.5
O=[N+]([O-])C(CO)CCCl | C=O.[O-]/[N+](O)=C\CCCl | 42.9 ± 0.7 | 32.6 ± 0.6
COCC(CO)CSC | C=O.COCCCSC | 95.9 ± 0.7 | 21.3 ± 0.6
OC[C@@H](CCl)C[C@H]1CO1 | C=O.ClCCCC1CO1 | 95.7 ± 0.7 | 19.8 ± 0.6
COCC(CN)CO | C=O.COCCCN | 94.7 ± 0.6 | 21.4 ± 0.6
CCCC(C=O)CO | C=O.CCC/C=C/O | 40.2 ± 0.3 | 28.7 ± 0.3
CC[Si](C)(NC)OC | C=O.CC[SiH](C)NC | 78.2 ± 0.6 | 53.4 ± 0.6
N#CCCC(CO)B(O)O | C=O.N#CCCCB(O)O | 91.9 ± 0.7 | 20.3 ± 0.7
OCC(CC1CC1)c1ccccc1 | C=O.c1ccc(CCC2CC2)cc1 | 94.5 ± 0.5 | 20.3 ± 0.5
CC(CO)[N+](=O)[O-] | C/C=[N+](/[O-])O.C=O | 46.1 ± 0.5 | 35.6 ± 0.5
C=CC(C)CO | C/C=C\C.C=O | 45.7 ± 0.2 | 19.3 ± 0.2